Lowest calculated barriers found (electronic energies, gas phase; relative to separate molecules; products apart, ions in contact; closed-shell steps only; machine-learned potential)

Start: CC1(C)CN(O)C1
* C=C(C)C.C=NO, barrier 55.0 ± 2.1 kcal/mol, reaction energy 8.1 ± 0.5 kcal/mol
* CC1(C)C=NC1.O, barrier 62.4 ± 0.5 kcal/mol, reaction energy -19.0 ± 0.5 kcal/mol
* CC(C)(C)CN=O, barrier 93.5 ± 0.5 kcal/mol, reaction energy -2.9 ± 0.5 kcal/mol

Start: NC[C@H]1CC[C@H]1Br
* C=C1CCC1Br.N, barrier 66.4 ± 0.5 kcal/mol, reaction energy 16.4 ± 0.5 kcal/mol

Start: CC(=O)C1(C)C=CCC1
* C[C@@]1(O)[C@@H]2C=CC[C@@]21C, barrier 47.3 ± 0.4 kcal/mol, reaction energy 18.7 ± 0.4 kcal/mol
* CC1=CC=CC1.CC=O, barrier 58.4 ± 0.4 kcal/mol, reaction energy 23.4 ± 0.4 kcal/mol
* C=C=O.CC1=CCCC1, barrier 72.8 ± 0.4 kcal/mol, reaction energy 26.9 ± 0.4 kcal/mol
* C=C1C=CCC1.CC=O, barrier 84.5 ± 0.5 kcal/mol, reaction energy 25.9 ± 0.4 kcal/mol

Start: CCC(C)C(=S)C(O)=S
* CC[C@H](C)[C@]1(S)SC1=O, barrier 23.7 ± 0.6 kcal/mol, reaction energy 7.2 ± 0.6 kcal/mol
* CCC(C)C(=S)C(=O)S, barrier 32.8 ± 0.6 kcal/mol, reaction energy -1.6 ± 0.6 kcal/mol
* CC1CCS/C1=C(/O)S, barrier 68.8 ± 0.7 kcal/mol, reaction energy -2.3 ± 0.6 kcal/mol

Start: CC1CN=C1/C=C\O
* CC1CN/C1=C\C=O, barrier 6.6 ± 0.6 kcal/mol, reaction energy -3.7 ± 0.6 kcal/mol
* C=NC(/C=C\O)=C/C, barrier 35.3 ± 0.6 kcal/mol, reaction energy 3.3 ± 0.6 kcal/mol
* CCCN=C=CC=O, barrier 60.8 ± 0.6 kcal/mol, reaction energy 3.3 ± 0.6 kcal/mol
* CC1CN=C1CC=O, barrier 70.7 ± 0.6 kcal/mol, reaction energy 5.2 ± 0.6 kcal/mol
* C=CCN=C=CCO, barrier 74.5 ± 0.6 kcal/mol, reaction energy 23.6 ± 0.6 kcal/mol
* CC1C=N/C1=C\CO, barrier 89.4 ± 0.6 kcal/mol, reaction energy 17.9 ± 0.6 kcal/mol

Start: C#CN=C=C=S.N=C1ON1Cl
* C#C/N=C(/C#[S+])OC(=N)[N-]Cl, barrier 1.9 ± 2.2 kcal/mol, reaction energy -44.6 ± 2.1 kcal/mol
* C#C/N=C(/C#[S+])N/C([O-])=N/Cl, barrier 18.8 ± 2.1 kcal/mol, reaction energy -60.9 ± 2.1 kcal/mol

Start: C/[O+]=C(\O)CS(C)(=O)=O
* COC(=O)CS(C)(=O)=[OH+], barrier 2.0 ± 0.6 kcal/mol, reaction energy 1.6 ± 0.6 kcal/mol
* CO/C(O)=C/S(C)(=O)=[OH+], barrier 45.3 ± 0.6 kcal/mol, reaction energy 13.4 ± 0.6 kcal/mol
* C=S(=O)(O)C/C(O)=[O+]/C, barrier 66.9 ± 0.7 kcal/mol, reaction energy 40.9 ± 0.6 kcal/mol
* C/[O+]=C(/C)O.C=S(=O)=O, barrier 71.5 ± 0.6 kcal/mol, reaction energy 21.1 ± 0.6 kcal/mol

Start: C#C/N=C(\O)CN
* C=C=NC(=O)CN, barrier 24.9 ± 0.5 kcal/mol, reaction energy -12.0 ± 0.5 kcal/mol
* C#CNC1(O)CN1, barrier 68.3 ± 0.5 kcal/mol, reaction energy 28.3 ± 0.5 kcal/mol
* C#CN/C(O)=C/N, barrier 72.7 ± 0.5 kcal/mol, reaction energy 15.2 ± 0.5 kcal/mol

Start: CO[C@H](N)[C@@]1(O)O[C@H]1C
* CO[C@H](N)C(=O)[C@H](C)O, barrier 40.2 ± 0.6 kcal/mol, reaction energy -17.8 ± 0.6 kcal/mol

Start: CCN/C=N/C(C)Cl
* CC/N=C/NC(C)Cl, barrier 52.0 ± 0.6 kcal/mol, reaction energy 1.7 ± 0.6 kcal/mol
* C=C.CC(Cl)NC=N, barrier 60.0 ± 0.6 kcal/mol, reaction energy 26.3 ± 0.6 kcal/mol
* CCN(C=N)C(C)Cl, barrier 76.0 ± 0.6 kcal/mol, reaction energy 0.8 ± 0.6 kcal/mol

Start: C=C(C)CC(C)(Cl)Cl
* C=C(C)/C=C(\C)Cl.Cl, barrier 52.5 ± 0.6 kcal/mol, reaction energy 16.2 ± 0.6 kcal/mol
* C=C(C)CC(=C)Cl.Cl, barrier 53.5 ± 0.6 kcal/mol, reaction energy 16.8 ± 0.6 kcal/mol
* C=C(C)C.C=C(Cl)Cl, barrier 64.8 ± 0.6 kcal/mol, reaction energy 27.8 ± 0.6 kcal/mol
* C=C(C)C(C)(Cl)CCl, barrier 70.7 ± 0.6 kcal/mol, reaction energy 0.3 ± 0.6 kcal/mol
* CC1(C)CC(Cl)(Cl)C1, barrier 97.5 ± 0.6 kcal/mol, reaction energy 2.5 ± 0.6 kcal/mol
* CC1CCC(Cl)(Cl)C1, barrier 109.1 ± 0.6 kcal/mol, reaction energy -15.0 ± 0.6 kcal/mol

Start: C[C@@H](N)N(C)[C@H](C)S
* CC(N)[NH+](C)C(C)[S-], barrier 28.9 ± 0.6 kcal/mol, reaction energy 14.3 ± 0.6 kcal/mol
* C=CN(C)C(C)S.N, barrier 70.9 ± 0.6 kcal/mol, reaction energy 13.2 ± 0.6 kcal/mol
* C/C=N\C.CC(N)S, barrier 90.2 ± 0.6 kcal/mol, reaction energy 15.8 ± 0.6 kcal/mol